Computed reactions and their energies (gas phase, no zero-point energy; products apart; closed-shell steps only; from a machine-learned potential, ±4 kJ/mol)

reaction, reaction energy (kJ/mol)
C[Si](C)(C)c1ccc(CC(=O)O)cc1 -> C[Si](C)(C)c1ccc(C=C=O)cc1.O | 142